Easiest reactions found, calculated (electronic energies, gas phase; reactants and products apart; closed-shell steps only; from a machine-learned potential, ±0.8 kcal/mol)

Start: CCC/C=C/P.OP1C2CN21
- CCCC[C@H](P)OP1[C@H]2CN21: barrier 51 kcal/mol   energy change -10 kcal/mol  (addition)
Start: CC#CCC(C)OC(=O)CS(C)=O
- CC#CCC(C)O/C([O-])=C\[S+](C)O: barrier 45 kcal/mol   energy change +17 kcal/mol  ([1,3] hydrogen shift)
- CC#CCC(C)O/C([O-])=C/[S+](C)O: barrier 47 kcal/mol   energy change +16 kcal/mol  ([1,3] hydrogen shift)
- [CH2-][S+](O)CC(=O)OC(C)CC#CC: barrier 53 kcal/mol   energy change +29 kcal/mol  ([1,3] hydrogen shift)
- C=CCC#CC.CS(=O)CC(=O)O: barrier 54 kcal/mol   energy change +18 kcal/mol
- [CH2-][S+]1CC(O)(OC(C)CC#CC)O1: barrier 64 kcal/mol   energy change +41 kcal/mol
- C=C=CC.C=COC(=O)CS(C)=O: barrier 67 kcal/mol   energy change +32 kcal/mol
- CC#CCC(C)O.CS(=O)C=C=O: barrier 71 kcal/mol   energy change +40 kcal/mol
Start: CC1CCC(F)=C1N
- C.NC1=CCC=C1F: barrier 81 kcal/mol   energy change +18 kcal/mol  (loss of methane)
Start: C=C1CCC(C#CCNC)O1
- CNCC1=C=CCCC(=O)C1: barrier 42 kcal/mol   energy change -9 kcal/mol  ([3,3] sigmatropic shift)
- C=C=CC1CCC(=C)O1.C=N: barrier 48 kcal/mol   energy change +14 kcal/mol
Start: C[Si@H](N)C(=O)[C@@H](O)Br
- Br.C[SiH](N)C(=O)C=O: barrier 37 kcal/mol   energy change +19 kcal/mol  (loss of hydrogen bromide)
- C[Si@H](N)[C@@H](O)Br.[C-]#[O+]: barrier 48 kcal/mol   energy change +2 kcal/mol  (loss of carbon monoxide)
- C[C@@H](O)C(=O)[Si@H](N)Br: barrier 50 kcal/mol   energy change -25 kcal/mol
- C[Si@@H]1N[C@@]1(O)[C@@H](O)Br: barrier 68 kcal/mol   energy change +30 kcal/mol
- C[Si@H](N)[C@](O)(Br)[C]O: barrier 69 kcal/mol   energy change +48 kcal/mol
Start: CN1NC(N)=CC1(C)O
- CN1[NH2+]C([NH-])=CC1(C)O: barrier 59 kcal/mol   energy change +36 kcal/mol  ([1,3] hydrogen shift)
- C.Cn1nc(N)cc1O: barrier 63 kcal/mol   energy change -12 kcal/mol  (loss of methane)
- CN1[N-]C([NH3+])=CC1(C)O: barrier 63 kcal/mol   energy change +47 kcal/mol  ([1,3] hydrogen shift)